Computed reactions, easiest found (gas phase, no zero-point energy; relative to separate molecules; machine-learned potential, ±4 kJ/mol)

**C[C@@H]1O[C@@H](O)S1.O=C1C=CCO1**
→ C[C@@H]1O[C@@H](O[C@@]2(O)C=CCO2)S1: Ea = 160 kJ/mol   energy change +26 kJ/mol  (addition)
→ C[C@@H]1O[C@@H](O[C@H]2CCOC2=O)S1: Ea = 251 kJ/mol   energy change -34 kJ/mol  (addition)